Loss of methane: 13 computed examples (gas phase, electronic energies; relative to separate molecules; closed-shell steps only; machine-learned potential)

(barrier; kcal/mol)
C[Si](C)(C)CO | C.C[Si]1(C)CO1 | 67.2 ± 0.4
CC1(N=N)CCCC1 | C.[N-]=[N+]=C1CCCC1 | 70.9 ± 0.6
C/C=C(/N)C(C)N | C.C=C/C(N)=C/N | 73.6 ± 0.5
C=C=CC(C)(O)SC | C.C=C=CC(=O)SC | 86.0 ± 0.6
C=CC(=O)C(C)(O)O | C.C=CC(=O)C(=O)O | 87.5 ± 0.3
CC(=O)NCC(=S)OCCc1ccccc1 | C.O=C=NCC(=S)OCCc1ccccc1 | 88.1 ± 1.1
CC(=O)NCOC(=S)CC=O | C.O=C=NCOC(=S)CC=O | 89.3 ± 0.8
CNC.CO | C.C=[NH+][CH2-].O | 89.9 ± 0.3
C=CP(C)C(C)O | C.C=CP(C)C=O | 90.2 ± 2.1
CSCO | C.O=CS | 91.1 ± 2.0
CC(O)=C=C1CC1 | C.O=C=C=C1CC1 | 93.8 ± 0.3
CC1=CCCCOP1 | C.C1=CCCCOP=1 | 97.2 ± 0.6
C=C(C)CC(=S)OCNC(C)=O | C.C#CCC(=S)OCNC(C)=O | 122.1 ± 0.9